Calculated reactions, lowest barriers found (gas phase, electronic energies; products apart; closed-shell steps only)

From O=CCN(C=O)CC=O
→ O=CN1CCOC(=O)C1: barrier 57.1 ± 0.7 kcal/mol, ΔE -18.9 ± 0.6 kcal/mol
→ O=CCN(C=O)/C=C/O: barrier 67.4 ± 0.6 kcal/mol, ΔE 7.7 ± 0.6 kcal/mol  ([1,3] hydrogen shift)
→ O=CC/N=C/OCC=O: barrier 72.2 ± 0.7 kcal/mol, ΔE 18.3 ± 0.6 kcal/mol  ([1,3] shift of a group)
→ O=CCNCC=O.[C-]#[O+]: barrier 83.8 ± 0.7 kcal/mol, ΔE 15.8 ± 0.6 kcal/mol  (loss of carbon monoxide)
→ C=C=O.O=CC/N=C/O: barrier 88.2 ± 0.6 kcal/mol, ΔE 27.8 ± 0.6 kcal/mol  (loss of ketene)
→ C=C=O.O=CC/N=C\O: barrier 92.8 ± 0.7 kcal/mol, ΔE 29.3 ± 0.6 kcal/mol  (loss of ketene)
From NC(=O)CN(C=O)COC(F)(F)F
→ N=C(O)CN(C=O)COC(F)(F)F: barrier 49.7 ± 0.9 kcal/mol, ΔE 14.0 ± 0.9 kcal/mol  ([1,3] hydrogen shift)
→ CN(C=O)COC(F)(F)F.N=C=O: barrier 88.3 ± 0.9 kcal/mol, ΔE 17.4 ± 0.9 kcal/mol  (loss of isocyanic acid)
→ C=C(N)O.O=C=NCOC(F)(F)F: barrier 95.6 ± 0.9 kcal/mol, ΔE 35.6 ± 0.9 kcal/mol
→ C=O.NC(=O)C/N=C/OC(F)(F)F: barrier 96.9 ± 0.9 kcal/mol, ΔE 37.0 ± 0.9 kcal/mol  (loss of formaldehyde)
From N#CCCN(C=O)CCl
→ C=CC#N.O/C=N/CCl: barrier 56.8 ± 0.6 kcal/mol, ΔE 34.6 ± 0.6 kcal/mol
→ OC1N=C=CCN1CCl: barrier 69.9 ± 0.6 kcal/mol, ΔE 62.4 ± 0.7 kcal/mol
→ N#CCCNCCl.[C-]#[O+]: barrier 85.8 ± 0.7 kcal/mol, ΔE 14.5 ± 0.6 kcal/mol  (loss of carbon monoxide)
→ C=O.N#CCC/N=C\Cl: barrier 93.2 ± 0.6 kcal/mol, ΔE 39.1 ± 0.6 kcal/mol  (loss of formaldehyde)
→ N=C=CCN(C=O)CCl: barrier 95.6 ± 0.6 kcal/mol, ΔE 26.9 ± 0.6 kcal/mol
→ N=C1CCN(C=O)C1Cl: barrier 95.9 ± 0.7 kcal/mol, ΔE 2.9 ± 0.6 kcal/mol
From COCCN(C=O)CO
→ C=O.COCC/N=C/O: barrier 33.9 ± 0.6 kcal/mol, ΔE 34.2 ± 0.6 kcal/mol  (loss of formaldehyde)
→ C=O.COCCNC=O: barrier 62.0 ± 0.6 kcal/mol, ΔE 21.5 ± 0.6 kcal/mol  (loss of formaldehyde)
→ C=COC.O/C=N/CO: barrier 71.9 ± 0.6 kcal/mol, ΔE 33.0 ± 0.6 kcal/mol
→ C=CN(C=O)CO.CO: barrier 79.4 ± 0.6 kcal/mol, ΔE 17.8 ± 0.6 kcal/mol  (loss of methanol)
→ COCCNCO.[C-]#[O+]: barrier 89.0 ± 0.6 kcal/mol, ΔE 20.3 ± 0.6 kcal/mol  (loss of carbon monoxide)
→ C=COC.O=CNCO: barrier 96.9 ± 0.6 kcal/mol, ΔE 19.1 ± 0.6 kcal/mol
→ CO.COCCN=C=O: barrier 98.0 ± 0.6 kcal/mol, ΔE 18.7 ± 0.6 kcal/mol  (loss of methanol)
→ COC(C)N(C=O)CO: barrier 101.9 ± 0.7 kcal/mol, ΔE -3.8 ± 0.6 kcal/mol
From CN(C=O)CC1CC1
→ C/C=C/CN(C)C=O: barrier 70.6 ± 2.1 kcal/mol, ΔE -7.5 ± 0.6 kcal/mol
→ C=C(C)CN(C)C=O: barrier 70.8 ± 2.1 kcal/mol, ΔE -8.9 ± 0.6 kcal/mol
→ C=CCCN(C)C=O: barrier 71.5 ± 2.1 kcal/mol, ΔE -5.6 ± 0.6 kcal/mol
→ CC/C=C/N(C)C=O: barrier 73.7 ± 2.1 kcal/mol, ΔE -10.8 ± 0.6 kcal/mol
→ C/N=C/O.C=C1CC1: barrier 73.9 ± 0.6 kcal/mol, ΔE 42.8 ± 0.6 kcal/mol
→ CN1C[C@@H]2C[C@@H]2[C@@H]1O: barrier 82.2 ± 0.6 kcal/mol, ΔE 15.6 ± 0.6 kcal/mol
→ C=CCCO/C=N\C: barrier 86.4 ± 0.6 kcal/mol, ΔE 15.7 ± 0.6 kcal/mol
→ C=CCCO/C=N/C: barrier 89.8 ± 0.6 kcal/mol, ΔE 11.6 ± 0.6 kcal/mol
→ C=NCC1CC1.C=O: barrier 93.0 ± 0.6 kcal/mol, ΔE 43.3 ± 0.6 kcal/mol  (loss of formaldehyde)
→ C=C1CC1.CNC=O: barrier 93.3 ± 0.6 kcal/mol, ΔE 31.3 ± 0.6 kcal/mol
→ CC1CC1.CN=C=O: barrier 97.2 ± 2.1 kcal/mol, ΔE 10.0 ± 0.6 kcal/mol
→ CN(C=O)C1CCC1: barrier 98.4 ± 0.6 kcal/mol, ΔE -2.7 ± 0.6 kcal/mol
From CCN(C=O)CCC(C)=O
→ CCN1CC=C(C)OC1O: barrier 44.2 ± 0.7 kcal/mol, ΔE 19.7 ± 0.7 kcal/mol
→ CCN(C=O)C/C=C(/C)O: barrier 70.3 ± 0.7 kcal/mol, ΔE 6.1 ± 0.7 kcal/mol  ([1,3] hydrogen shift)
→ C=C(O)CCN(C=O)CC: barrier 70.6 ± 0.7 kcal/mol, ΔE 10.6 ± 0.7 kcal/mol  ([1,3] hydrogen shift)
→ C=C(C)OCN(C=O)CC: barrier 83.1 ± 2.1 kcal/mol, ΔE 18.6 ± 0.7 kcal/mol  ([1,3] shift of a group)
→ C=C.CC(=O)CCNC=O: barrier 89.7 ± 0.7 kcal/mol, ΔE 21.7 ± 0.7 kcal/mol  (loss of ethylene)
→ CC.CC(=O)CCN=C=O: barrier 95.1 ± 0.7 kcal/mol, ΔE 10.4 ± 0.7 kcal/mol  (loss of ethane)
From COCCN(C)C=O
→ C/N=C/O.C=COC: barrier 67.3 ± 0.6 kcal/mol, ΔE 28.4 ± 0.6 kcal/mol
→ C=CN(C)C=O.CO: barrier 71.3 ± 0.6 kcal/mol, ΔE 12.6 ± 0.6 kcal/mol  (loss of methanol)
→ C/N=C\O.C=COC: barrier 75.9 ± 0.6 kcal/mol, ΔE 31.9 ± 0.6 kcal/mol
→ COC1OCCN1C: barrier 86.4 ± 0.6 kcal/mol, ΔE 10.1 ± 0.6 kcal/mol
→ C.CN(C=O)CC=O: barrier 90.8 ± 2.1 kcal/mol, ΔE 0.6 ± 0.6 kcal/mol  (loss of methane)
→ C=O.CCN(C)C=O: barrier 91.3 ± 2.1 kcal/mol, ΔE 9.5 ± 0.6 kcal/mol  (loss of formaldehyde)
→ CO[C@@H]1CN(C)[C@@H]1O: barrier 91.3 ± 2.1 kcal/mol, ΔE 25.1 ± 0.6 kcal/mol
→ C=COC.CNC=O: barrier 93.0 ± 0.6 kcal/mol, ΔE 16.9 ± 0.6 kcal/mol
→ C.CO/C=C\N=C/O: barrier 106.7 ± 0.6 kcal/mol, ΔE 24.5 ± 0.6 kcal/mol  (loss of methane)
From CN(C=O)CCN
→ CN1CCNC1O: barrier 48.0 ± 0.5 kcal/mol, ΔE 8.9 ± 0.5 kcal/mol
→ CN(C=O)[CH-]C[NH3+]: barrier 61.5 ± 0.5 kcal/mol, ΔE 50.1 ± 0.5 kcal/mol  ([1,3] hydrogen shift)
→ C/N=C/O.C=CN: barrier 66.3 ± 0.5 kcal/mol, ΔE 27.3 ± 0.5 kcal/mol
→ C=CN(C)C=O.N: barrier 67.6 ± 0.5 kcal/mol, ΔE 10.3 ± 0.5 kcal/mol  (loss of ammonia)
→ CO/C=N/CCN: barrier 74.4 ± 0.5 kcal/mol, ΔE 18.3 ± 0.5 kcal/mol  ([1,3] shift of a group)
→ C=N.CN(C)C=O: barrier 78.5 ± 2.1 kcal/mol, ΔE 23.2 ± 0.5 kcal/mol
→ CNCCN.[C-]#[O+]: barrier 85.9 ± 0.5 kcal/mol, ΔE 17.0 ± 0.5 kcal/mol  (loss of carbon monoxide)
→ C=CN.CNC=O: barrier 91.8 ± 0.5 kcal/mol, ΔE 15.8 ± 0.5 kcal/mol
→ CC(N)N(C)C=O: barrier 115.1 ± 0.5 kcal/mol, ΔE -4.4 ± 0.5 kcal/mol